Calculated reactions (gas phase, no zero-point energy; ±0.2 kcal/mol)

product, barrier (kcal/mol)

From O[C@@H]1C[C@@H]2C[O+]21
OC1CCC=[O+]1	15.6
C=CC/[O+]=C\O	20.7